Computed reactant, transition state and product (gas phase, no zero-point energy; machine-learned potential, ±0.7 kcal/mol)

CCOC(O)(Br)/C(O)=C(\C)O → C/C(O)=C(/O)C(=O)Br.CCO (loss of ethanol)

22
reactant, positions in Å
C 2.11 1.00 -1.79
C 1.28 -0.01 -1.04
O -0.09 0.37 -1.22
C -1.00 -0.62 -0.86
O -0.92 -1.73 -1.66
Br -2.76 0.28 -1.19
C -0.93 -1.07 0.57
O -1.15 -2.40 0.74
C -0.73 -0.26 1.62
C -0.57 1.22 1.64
O -0.71 -0.90 2.84
H 3.17 0.77 -1.68
H 1.86 0.99 -2.85
H 1.93 2.01 -1.41
H 1.44 -1.02 -1.42
H 1.52 -0.01 0.03
H -1.03 -1.42 -2.57
H -1.19 -2.55 1.69
H -1.35 1.66 2.26
H 0.39 1.50 2.07
H -0.65 1.65 0.64
H -0.74 -0.24 3.54

22
transition state, 44.1 kcal/mol above the reactant
C 2.12 0.93 -1.71
C 1.23 -0.10 -1.07
O -0.13 0.12 -1.53
C -1.32 -0.77 -0.83
O -1.32 -1.67 -1.75
Br -2.86 0.52 -0.95
C -1.02 -1.13 0.58
O -1.01 -2.48 0.78
C -0.76 -0.27 1.58
C -0.68 1.22 1.51
O -0.49 -0.85 2.80
H 3.15 0.78 -1.39
H 2.08 0.86 -2.80
H 1.81 1.94 -1.43
H 1.52 -1.12 -1.32
H 1.22 0.00 0.01
H -0.48 -0.78 -2.21
H -0.86 -2.62 1.72
H -1.48 1.68 2.08
H 0.28 1.55 1.93
H -0.75 1.58 0.49
H -0.38 -0.17 3.46

22
product, -0.9 kcal/mol relative to the reactant
C 2.63 0.33 -1.93
C 1.44 0.09 -1.03
O 0.37 0.99 -1.30
C -1.73 -1.03 -0.70
O -1.41 -1.70 -1.63
Br -3.16 0.29 -0.96
C -1.23 -1.19 0.66
O -0.78 -2.46 0.88
C -1.09 -0.24 1.61
C -1.35 1.23 1.56
O -0.55 -0.72 2.78
H 3.44 -0.36 -1.68
H 2.37 0.15 -2.98
H 2.99 1.35 -1.84
H 1.10 -0.94 -1.10
H 1.71 0.28 0.01
H 0.06 0.81 -2.19
H -0.39 -2.48 1.76
H -2.29 1.48 2.04
H -0.54 1.73 2.10
H -1.34 1.60 0.54
H -0.37 0.01 3.37

Bond lengths, start to saddle to product (Å; atoms in order): O3–C4 1.39, 1.65, 2.98; O5–H17 0.96, 1.30, 2.96; O3–H17 2.43, 1.19, 0.96


C=CC1=NNCC(C)(S)O1 → C=CC(=O)NNCC(C)=S

20
reactant, positions in Å
C -2.77 1.56 0.47
C -1.53 2.04 0.30
C -0.35 1.20 0.22
N 0.79 1.73 -0.03
N 1.92 0.94 0.03
C 1.76 -0.48 0.26
C 0.40 -0.97 -0.23
C 0.11 -2.38 0.21
S 0.26 -0.91 -2.05
O -0.57 -0.14 0.40
H -2.95 0.50 0.54
H -3.61 2.24 0.53
H -1.33 3.10 0.22
H 2.56 1.21 -0.68
H 1.81 -0.69 1.33
H 2.57 -1.02 -0.24
H -0.90 -2.67 -0.11
H 0.83 -3.07 -0.23
H 0.16 -2.44 1.29
H 0.62 0.37 -2.18

20
transition state, 37.8 kcal/mol above the reactant
C -2.80 1.48 0.34
C -1.58 1.96 0.09
C -0.39 1.14 0.23
N 0.75 1.57 -0.34
N 1.92 0.91 0.11
C 1.84 -0.56 0.29
C 0.54 -1.05 -0.28
C 0.06 -2.39 0.19
S 0.34 -0.66 -1.97
O -0.47 -0.05 0.69
H -2.93 0.45 0.64
H -3.68 2.09 0.23
H -1.42 2.99 -0.22
H 2.61 1.13 -0.59
H 1.90 -0.79 1.36
H 2.67 -1.03 -0.23
H -0.94 -2.57 -0.17
H 0.72 -3.16 -0.21
H 0.07 -2.43 1.28
H 0.56 1.09 -1.39

20
product, 2.7 kcal/mol relative to the reactant
C -2.49 2.32 1.73
C -1.58 2.18 0.76
C -0.32 1.44 1.02
N 0.45 1.31 -0.10
N 1.63 0.55 -0.02
C 1.38 -0.87 -0.05
C 0.82 -1.47 -1.32
C 0.43 -2.92 -1.18
S 0.66 -0.64 -2.70
O -0.01 0.99 2.11
H -2.30 1.88 2.70
H -3.41 2.87 1.57
H -1.74 2.61 -0.22
H 2.21 0.84 -0.80
H 0.72 -1.11 0.79
H 2.33 -1.38 0.16
H 0.17 -3.35 -2.14
H 1.25 -3.48 -0.74
H -0.42 -2.99 -0.50
H -0.01 1.35 -1.00

Changing bonds at start, saddle and product (Å; atoms numbered as listed): C7–O10 1.43, 1.72, 4.30; S9–H20 1.34, 1.86, 2.70; N4–H20 2.55, 1.17, 1.01